Calculated barriers (electronic energies, gas phase; relative to separate molecules; closed-shell steps only)

O=c1o[o:1][o:2][nH][cH:3]c1Cl → [O-]C1=C(Cl)[CH:3]([NH+]=[O:2])[O:1]O1 ([1,3] shift of a group): broken O1–O2; formed O1–C3; Ea = 106 ± 9 kJ/mol


CNC[N:1]1N[CH:2]1F → CNC/[N:1]=[NH+]/[CH-:2]F (ring opening): broken N1–C2; Ea = 190 ± 2 kJ/mol

CNCN1[NH:1][CH:2]1[F:3] → CNCN1[N:1]=[CH:2]1.[FH:3] (loss of hydrogen fluoride): broken N1–H4, C2–F3; formed F3–H4; Ea = 255 ± 2 kJ/mol

CNC[N:1]1[NH:2][CH:3]1[F:4] → CNC/[N:1]=[CH:3]\[NH:2][F:4] (rearrangement): broken N1–N2, C3–F4; formed N2–F4; Ea = 271 ± 9 kJ/mol

CNC[N:1]1[NH:2][CH:3]1[F:4] → CNC[N:1]([CH:3]=[NH:2])[F:4] (rearrangement): broken N1–N2, C3–F4; formed N1–F4; Ea = 278 ± 9 kJ/mol


CS/[N:1]=C(\C)[NH2:2].CSN=[C:3]=[C:4]=S → CS/N=[CH:3]/[C:4](=S)[N:1](SC)C(C)=[NH:2] (addition): broken N2–H5; formed N1–C4, H5–C3; Ea = 123 ± 4 kJ/mol

CS/[N:1]=C(\C)[NH2:2].CSN=[C:3]=[C:4]=S → CS/N=[C:3](\[N:1](SC)C(C)=[NH:2])[CH:4]=S (addition): broken N2–H5; formed N1–C3, H5–C4; Ea = 181 ± 9 kJ/mol


CC[N:1]1N[N:2]1OC#N → CC[N-:1]/[NH+]=[N:2]/OC#N (ring opening): broken N1–N2; Ea = 111 ± 3 kJ/mol

CCN1[NH:1][N:2]1[O:3]C#N → CCN1[N:1]=[NH+:2]1.N#C[O-:3] (fragmentation): broken N1–H4, N2–O3; formed N2–H4; Ea = 264 ± 2 kJ/mol


O=C(O)CCC(=[OH+])[O:1][CH2:2][O:3][CH3:4] → O=C(O)CCC(=[OH+])[O:1][CH3:4].[CH2:2]=[O:3] (loss of formaldehyde): broken O1–C2, O3–C4; formed O1–C4; Ea = 266 ± 2 kJ/mol

O=C(O)C[CH2:1][C:2](=[OH+])OCO[CH3:3] → O=C(O)C[CH3:1].[OH+]=[C:2]1OCO[CH2:3]1 (fragmentation): broken C1–C2, C3–H4; formed C1–H4, C2–C3; Ea = 391 ± 2 kJ/mol

O=C(O)CCC(OC[O:2][CH3:3])=[OH+:1] → O=C(O)CCC1=[O+:1][O:2]CO1.[CH4:3] (loss of methane): broken O1–H4, O2–C3; formed O1–O2, H4–C3; Ea = 417 ± 2 kJ/mol


C[C@](F)(C#CBr)[C@:2]1([S:1]C)[NH:3][O:4]1 → CC(F)(C#CBr)[C:2]([NH:3][S:1]C)=[O:4] (rearrangement): broken S1–C2, N3–O4; formed S1–N3; Ea = 142 ± 9 kJ/mol

CS[C@@]1([C@@:1](C#CBr)([CH3:2])[F:3])NO1 → CSC1([C:1](C#CBr)=[CH2:2])NO1.[FH:3] (loss of hydrogen fluoride): broken C1–F3, C2–H4; formed F3–H4; Ea = 252 ± 3 kJ/mol